Easiest reactions found, calculated (gas phase, no zero-point energy; products apart; closed-shell steps only; machine-learned potential)

reactant: CC(=O)C(=O)c1ccncc1
product: C=C([O-])C(=O)C1=CC=[N+]=CC1
barrier: 327 ± 9 kJ/mol
reaction energy: 286 ± 9 kJ/mol

reactant: CC(=O)C(=O)c1ccncc1
product: O=CCC(=O)c1ccncc1
barrier: 348 ± 9 kJ/mol
reaction energy: 11 ± 3 kJ/mol

reactant: CC(=O)C(=O)c1ccncc1
product: C=C=O.O=Cc1ccncc1
barrier: 355 ± 3 kJ/mol
reaction energy: 114 ± 3 kJ/mol


reactant: O=C(Cl)C(=O)Cc1ccccc1
product: O=CC(C(=O)Cl)c1ccccc1
barrier: 283 ± 9 kJ/mol
reaction energy: 7 ± 4 kJ/mol


reactant: N#CC(=O)C(=O)[N+](=O)[O-]
product: N#CC(=O)C(=O)ON=O
barrier: 110 ± 3 kJ/mol
reaction energy: -82 ± 3 kJ/mol

reactant: N#CC(=O)C(=O)[N+](=O)[O-]
product: N#CC(=O)[N+](=O)[O-].[C-]#[O+]
barrier: 147 ± 3 kJ/mol
reaction energy: -15 ± 3 kJ/mol


reactant: O=CC(=O)C(=O)CCO
product: O=CC1(O)OCCC1=O
barrier: 155 ± 2 kJ/mol
reaction energy: -49 ± 2 kJ/mol

reactant: O=CC(=O)C(=O)CCO
product: C=C(O)C(=O)C=O.C=O
barrier: 166 ± 2 kJ/mol
reaction energy: 84 ± 2 kJ/mol

reactant: O=CC(=O)C(=O)CCO
product: O=C1/C(=C\CO)OC1O
barrier: 249 ± 2 kJ/mol
reaction energy: 61 ± 2 kJ/mol

reactant: O=CC(=O)C(=O)CCO
product: O=C([C]O)CCO.[C-]#[O+]
barrier: 251 ± 2 kJ/mol
reaction energy: 197 ± 2 kJ/mol

reactant: O=CC(=O)C(=O)CCO
product: O=CC(=O)/C(O)=C\CO
barrier: 294 ± 2 kJ/mol
reaction energy: 16 ± 2 kJ/mol

reactant: O=CC(=O)C(=O)CCO
product: O=CCCOC(=O)C=O
barrier: 325 ± 2 kJ/mol
reaction energy: -44 ± 2 kJ/mol

reactant: O=CC(=O)C(=O)CCO
product: C=O.CC(=O)C(=O)C=O
barrier: 391 ± 2 kJ/mol
reaction energy: 79 ± 2 kJ/mol


reactant: CP(C)C(=O)C(=O)[Si](C)(C)C
product: CP(C)C(=O)C1(C)O[Si]1(C)C
barrier: 258 ± 3 kJ/mol
reaction energy: -19 ± 3 kJ/mol

reactant: CP(C)C(=O)C(=O)[Si](C)(C)C
product: CPCC(=O)C(=O)[Si](C)(C)C
barrier: 259 ± 3 kJ/mol
reaction energy: 12 ± 3 kJ/mol

reactant: CP(C)C(=O)C(=O)[Si](C)(C)C
product: C=P(C)=C(O)C(=O)[Si](C)(C)C
barrier: 300 ± 9 kJ/mol
reaction energy: 164 ± 3 kJ/mol


reactant: NCC(=O)C(=O)C(F)F
product: N=CC(O)C(=O)C(F)F
barrier: 174 ± 3 kJ/mol
reaction energy: 10 ± 3 kJ/mol

reactant: NCC(=O)C(=O)C(F)F
product: C=N.O=C=C(O)C(F)F
barrier: 210 ± 3 kJ/mol
reaction energy: 170 ± 3 kJ/mol

reactant: NCC(=O)C(=O)C(F)F
product: [NH2+]=C/C([O-])=C(\O)C(F)F
barrier: 218 ± 3 kJ/mol
reaction energy: 71 ± 3 kJ/mol

reactant: NCC(=O)C(=O)C(F)F
product: N/C=C(/O)C(=O)C(F)F
barrier: 290 ± 3 kJ/mol
reaction energy: -19 ± 3 kJ/mol

reactant: NCC(=O)C(=O)C(F)F
product: NCC(=O)C(O)=C(F)F
barrier: 349 ± 3 kJ/mol
reaction energy: 18 ± 3 kJ/mol